Computed reactions and barriers (electronic energies, gas phase; products apart; from a machine-learned potential)

CO[C:1](F)([CH3:2])[Cl:3]>>CO[C:1](F)=[CH2:2].[ClH:3]
broken C1-Cl3, C2-H4; formed Cl3-H4
barrier 170 ± 2 kJ/mol, energy change 101 ± 2 kJ/mol

CO[C:1](Cl)([CH3:2])[F:3]>>CO[C:1](Cl)=[CH2:2].[FH:3]
broken C1-F3, C2-H4; formed F3-H4
barrier 244 ± 2 kJ/mol, energy change 100 ± 2 kJ/mol

C[C:3](F)([O:2][CH3:1])[Cl:4]>>C[C:3](F)=[O:2].[CH3:1][Cl:4]
broken C1-O2, C3-Cl4; formed C1-Cl4
barrier 290 ± 2 kJ/mol, energy change -17 ± 2 kJ/mol

C[C:3](Cl)([O:2][CH3:1])[F:4]>>C[C:3](Cl)=[O:2].[CH3:1][F:4]
broken C1-O2, C3-F4; formed C1-F4
barrier 318 ± 2 kJ/mol, energy change 28 ± 2 kJ/mol

CO[C:1](F)([CH3:2])[Cl:3]>>CO[CH:1](F)[CH2:2][Cl:3]
broken C1-Cl3, C2-H4; formed C1-H4, C2-Cl3
barrier 334 ± 2 kJ/mol, energy change 26 ± 2 kJ/mol

CCC/C(=C/C(Cl)=[S:2])[CH3:1]>>CCCC(/C=C(/Cl)[SH:2])=[CH2:1]
broken C1-H3; formed S2-H3
barrier 124 ± 3 kJ/mol, energy change 34 ± 3 kJ/mol

CCC/[C:1](C)=C/C(Cl)=[S:2]>>CCC[C:1]1(C)C=C(Cl)[S:2]1
formed C1-S2
barrier 135 ± 3 kJ/mol, energy change 23 ± 3 kJ/mol

C[CH2:1]C/[C:2](C)=C/C(Cl)=[S:3]>>C[C@@H:1]1C[C@@:2]1(C)/C=C(/Cl)[SH:3]
broken C1-H4; formed C1-C2, S3-H4
barrier 198 ± 3 kJ/mol, energy change 59 ± 3 kJ/mol

CC[CH2:1]/C(C)=C/C(Cl)=[S:2]>>CC/[CH:1]=C(C)\C=C(\Cl)[SH:2]
broken C1-H3; formed S2-H3
barrier 207 ± 3 kJ/mol, energy change 25 ± 3 kJ/mol

CCC/C(C)=[CH:1]/C(Cl)=[S:2]>>CCCC(C)=[C:1]=C(Cl)[SH:2]
broken C1-H3; formed S2-H3
barrier 263 ± 3 kJ/mol, energy change 86 ± 3 kJ/mol

CCC/C([CH3:1])=[CH:2]/[C:3](Cl)=[S:4]>>CCCC(=[CH2:1])[C@@H:2]1[C@@H:3](Cl)[S:4]1
broken C1-H5; formed C2-S4, C3-H5
barrier 269 ± 9 kJ/mol, energy change 27 ± 3 kJ/mol

CC(C)=C(C)[CH:1]1N[S:2]1>>CC(C)=C(C)/[CH:1]=[NH+]/[S-:2]
broken C1-S2
barrier 85 ± 2 kJ/mol, energy change -27 ± 2 kJ/mol

CC(C)=[C:1](C)[CH:2]1[NH:3][S:4]1>>CC(C)=[C:1](C)[S:4][CH:2]=[NH:3]
broken C1-C2, N3-S4; formed C1-S4
barrier 197 ± 9 kJ/mol, energy change -77 ± 2 kJ/mol

CC(=C(C)[CH:2]1N[S:3]1)[CH3:1]>>CC(/C(C)=[CH:2]/N[SH:3])=[CH2:1]
broken C1-H4, C2-S3; formed S3-H4
barrier 214 ± 3 kJ/mol, energy change -18 ± 2 kJ/mol

CC(=C(C)[CH:2]1S[NH:3]1)[CH3:1]>>CC(/C(C)=[CH:2]/S[NH2:3])=[CH2:1]
broken C1-H4, C2-N3; formed N3-H4
barrier 292 ± 2 kJ/mol, energy change -41 ± 2 kJ/mol